Loss of hydrogen bromide: 12 computed examples (gas phase, electronic energies; products apart; closed-shell steps only)

reaction energy, barrier in kcal/mol
C/N=C(\Br)CCO | Br.C/N=C1/CCO1 | 23.8 ± 0.5 | 34.5 ± 0.6
O=C[SiH2]CC(=O)Br | Br.O=C=C[SiH2]C=O | 21.6 ± 0.6 | 36.8 ± 0.5
CC1(Br)C=NOCO1 | Br.C=C1C=NOCO1 | 19.4 ± 0.6 | 36.8 ± 0.6
CC(C)=C(C)C(=O)Br | Br.C=C(C)C(C)=C=O | 27.0 ± 0.6 | 37.2 ± 0.6
F[C@@H]1CC[C@H](Br)O1 | Br.FC1CC=CO1 | 20.3 ± 0.5 | 43.7 ± 0.5
N[C@@H]1[C@@H](O)O[C@H](Br)CN1O | Br.N[C@@H]1[C@@H](O)OC=CN1O | 21.2 ± 0.7 | 45.4 ± 0.7
CCP1[C@@H](Br)[C@H](C)[C@@]1(C)Br | Br.CCP1C=C(C)C1(C)Br | 18.4 ± 0.7 | 53.4 ± 0.7
C[C@@]1(Br)C[C@@H](O)C1=O | Br.C=C1CC(O)C1=O | 22.6 ± 0.6 | 54.9 ± 0.6
CO[C@@H](C)C(=S)C[C@@H](C)Br | Br.C=CCC(=S)C(C)OC | 25.0 ± 0.7 | 55.2 ± 0.7
ONCCBr | Br.C=CNO | 20.0 ± 0.4 | 62.3 ± 0.4
ONCCBr | Br.ON1CC1 | 31.7 ± 0.4 | 62.4 ± 0.4
C[C@@H]1CCCO[C@@H]1Br | Br.CC1CCCC1=O | 3.1 ± 0.6 | 90.3 ± 2.1